Computed reactant, transition state and product (gas phase, no zero-point energy; from a machine-learned potential, ±0.03 eV)

[SiH3]C1C=CCOO1 → O=CC/C=C\O[SiH3]

Reactant (Å):
C -0.503 -1.461 -1.455
C 0.852 -1.010 -1.004
C 0.980 -0.309 0.121
C -0.239 0.161 0.853
O -1.397 0.015 0.052
O -1.441 -1.381 -0.399
Si -0.164 2.021 1.212
H -0.857 -0.899 -2.324
H -0.492 -2.522 -1.707
H 1.712 -1.304 -1.590
H 1.953 -0.043 0.514
H -0.359 -0.382 1.799
H -1.412 2.461 1.858
H 0.978 2.238 2.123
H 0.055 2.756 -0.046

Transition state (Å), 0.90 eV above it:
C -0.538 -1.141 -1.493
C 0.839 -0.894 -0.950
C 1.086 -0.525 0.322
C -0.022 -0.133 1.172
O -1.175 0.132 0.532
O -1.535 -1.344 -0.569
Si -0.377 1.852 0.979
H -0.788 -0.379 -2.245
H -0.493 -2.101 -2.031
H 1.664 -1.128 -1.610
H 2.090 -0.495 0.723
H -0.081 -0.529 2.187
H -1.674 2.406 1.390
H 0.611 2.372 1.962
H 0.057 2.246 -0.363

Product (Å), at -3.45 eV:
C -1.552 -2.037 -1.487
C -0.555 -0.951 -1.189
C 0.118 -1.091 0.134
C 0.486 -0.052 0.879
O 0.250 1.236 0.486
O -1.795 -2.968 -0.759
Si 0.957 2.550 1.183
H -2.070 -1.937 -2.458
H 0.165 -0.959 -2.016
H -1.067 0.011 -1.270
H 0.302 -2.083 0.518
H 0.965 -0.177 1.844
H 0.126 3.703 0.815
H 1.001 2.366 2.645
H 2.332 2.730 0.682

Bond lengths, start to saddle to product (Å; atoms in order): C1–H9 1.09, 1.10, 2.10; C4–Si7 1.90, 2.03, 2.66; O5–O6 1.47, 1.88, 4.84; C2–H9 2.14, 2.10, 1.10; O5–Si7 2.63, 1.95, 1.65


COC#CC#C[C@@H](S)[C@@H](C)N → COC#CC#CC(S)C(C)=N.[H][H] (loss of hydrogen)

Reactant (Å):
C 0.008 -0.079 5.515
O 1.090 0.005 4.565
C 0.691 0.123 3.336
C 0.338 0.230 2.184
C -0.051 0.361 0.877
C -0.410 0.473 -0.274
C -0.796 0.622 -1.669
S -0.978 2.396 -2.095
C 0.159 -0.112 -2.623
C 0.242 -1.586 -2.271
N -0.372 0.019 -3.974
H 0.478 -0.203 6.483
H -0.576 0.837 5.485
H -0.618 -0.936 5.278
H -1.796 0.213 -1.827
H 0.203 2.769 -1.588
H 1.150 0.343 -2.501
H 0.632 -1.729 -1.266
H -0.746 -2.042 -2.339
H 0.901 -2.100 -2.971
H 0.194 -0.514 -4.620
H -0.347 0.987 -4.269

Transition state (Å), 2.60 eV above it:
C -0.223 -0.237 5.501
O 0.880 -0.160 4.577
C 0.508 0.004 3.344
C 0.179 0.159 2.191
C -0.183 0.338 0.881
C -0.508 0.502 -0.274
C -0.891 0.710 -1.661
S -0.868 2.445 -2.173
C -0.023 -0.096 -2.612
C 0.524 -1.435 -2.239
N -0.285 0.143 -3.893
H 0.223 -0.366 6.480
H -0.801 0.682 5.460
H -0.851 -1.089 5.251
H -1.911 0.344 -1.822
H 0.885 1.761 -2.222
H 1.236 0.974 -2.229
H 0.993 -1.390 -1.261
H -0.295 -2.156 -2.193
H 1.246 -1.775 -2.979
H 0.192 -0.371 -4.611
H -0.632 1.085 -4.081

Product (Å), at 1.31 eV:
C -0.123 -0.115 5.353
O 0.921 -0.107 4.359
C 0.480 0.003 3.145
C 0.086 0.104 2.007
C -0.341 0.230 0.710
C -0.710 0.344 -0.437
C -1.142 0.488 -1.821
S -1.289 2.258 -2.237
C -0.249 -0.304 -2.777
C 0.096 -1.693 -2.320
N 0.099 0.218 -3.881
H 0.383 -0.189 6.308
H -0.694 0.808 5.290
H -0.771 -0.974 5.194
H -2.136 0.038 -1.914
H 1.886 1.861 -1.579
H 2.562 1.579 -1.459
H 0.792 -1.645 -1.484
H -0.793 -2.213 -1.965
H 0.544 -2.261 -3.132
H 0.648 -0.439 -4.431
H -0.849 2.082 -3.493

Changing bonds at start, saddle and product (Å; atoms numbered as listed): S8–H16 1.34, 1.88, 3.27; C9–H17 1.10, 1.70, 3.63; N11–H22 1.01, 1.02, 2.13; S8–H22 2.67, 2.35, 1.34; H16–H17 2.76, 0.86, 0.74